Easiest reactions found, calculated (gas phase, electronic energies; relative to separate molecules; products apart, ions in contact; closed-shell steps only; machine-learned potential)

reaction, reaction energy, barrier (kcal/mol)
C=CC1(C)NNC(=O)N1>>C=CC1(C)N=C(O)NN1  13.9 ± 0.6  55.6 ± 0.7
C=CC1(C)NNC(=O)N1>>C=CC1(C)NN=C(O)N1  15.6 ± 0.6  59.7 ± 0.7
C=CC1(C)NNC(=O)N1>>C=CC1(C)N=C([O-])N[NH2+]1  36.4 ± 0.6  68.9 ± 0.6
C=CC1(C)NNC(=O)N1>>C=CC(C)(N=C=O)NN  15.3 ± 0.6  82.4 ± 0.6
C=CC1(C)NNC(=O)N1>>C=CC(C)(N)NN=C=O  23.0 ± 0.6  86.0 ± 0.6
O=C1CC=NCC1>>OC1=CC=NCC1  5.0 ± 0.5  63.6 ± 0.5
O=C1CC=NCC1>>OC1=CCN=CC1  7.7 ± 0.5  69.6 ± 0.5
O=C1CC=NCC1>>[C-]#[N+]CCC(C)=O  14.6 ± 0.5  74.4 ± 0.5
O=C1CC=NCC1>>C=C/N=C\CC=O  25.8 ± 0.5  75.7 ± 0.5
O=C1CC=NCC1>>C=NC1CC(=C)O1  35.8 ± 0.5  76.1 ± 0.5
O=C1CC=NCC1>>O[C@@]12CC=N[C@@H]1C2  22.5 ± 0.5  76.4 ± 0.6
O=C1CC=NCC1>>C=N/C=C\C(C)=O  18.0 ± 0.5  100.4 ± 0.5
C#N.CCC1CS1>>CCC(S)CC#N  -26.6 ± 0.5  62.0 ± 2.1
CO.FC(F)C1CS1>>COCC(S)C(F)F  -14.2 ± 0.6  45.6 ± 0.6
COPS[C@@H](C)O[C@H](C)O>>CC=S.COPOC(C)O  16.2 ± 0.7  48.3 ± 0.7
COPS[C@@H](C)O[C@H](C)O>>CC=O.COPSC(C)O  17.6 ± 0.7  50.4 ± 0.7
COPS[C@@H](C)O[C@H](C)O>>C=COC(C)SPOC.O  23.3 ± 0.7  68.0 ± 0.7
COPS[C@@H](C)O[C@H](C)O>>C=CSPOC.CC(O)O  20.8 ± 0.7  69.5 ± 0.7
COPS[C@@H](C)O[C@H](C)O>>COPSCCOC(C)O  6.3 ± 0.7  83.9 ± 0.8
BC.FC(F)(F)c1ccc(C2CS2)cc1>>CB[C@@]1(C(F)(F)F)C=CC([C@@H]2CS2)=CC1  -0.9 ± 1.1  20.1 ± 1.1
BC.FC(F)(F)c1ccc(C2CS2)cc1>>BC[C@]1(C(F)(F)F)C=C[C@@H]([C@@H]2CS2)C=C1  12.0 ± 1.1  60.3 ± 1.1
C[C@@]1(O)N=CC[C@@H]1O>>CC(=O)C(O)CC=N  5.2 ± 0.6  44.8 ± 0.6
C[C@@]1(O)N=CC[C@@H]1O>>C.O=C1N=CCC1O  10.6 ± 0.6  88.9 ± 0.6
C[C@@]1(O)N=CC[C@@H]1O>>CC(=O)/N=C\CCO  5.4 ± 0.6  94.5 ± 0.6
C=CO.COc1ccc(C2CS2)cc1>>COC1=CC=C([C@@H]2CS2)[C@H](CC=O)C1  -1.1 ± 1.0  43.6 ± 1.0
C=CO.COc1ccc(C2CS2)cc1>>CO[C@@]1(CC=O)C=CC([C@H]2CS2)=CC1  4.6 ± 1.0  48.8 ± 1.0
CC(ON)=C1NN1>>C/C(ON)=C1/[N-][NH2+]1  23.8 ± 0.5  45.9 ± 0.5
O=C(O)C1CS1.OO>>O.O=C(O)C1CS1=O  -50.1 ± 0.6  30.4 ± 0.6
O=C(O)C1CS1.OO>>OOCC1SC1(O)O  6.0 ± 0.6  44.8 ± 0.6
CC(F)=S.COC(N)(O)S>>CO[C@@](O)(S)N[C@@](C)(F)S  -11.3 ± 0.7  31.2 ± 0.7
CC(F)=S.COC(N)(O)S>>CO[C@@](N)(S)O[C@](C)(F)S  -7.9 ± 0.7  35.1 ± 0.7
CC(F)=S.COC(N)(O)S>>COC(N)(S)OC(C)=S.F  -4.8 ± 0.7  40.8 ± 0.7
CNCCN=N.S=C1COC1=S>>CNCCN(N)SC1=COC1=S  3.8 ± 0.8  28.3 ± 0.8
CNCCN=N.S=C1COC1=S>>CNCC[N+]#N.OCC([S-])=C=S  3.7 ± 2.2  38.6 ± 2.2
CNCCN=N.S=C1COC1=S>>N=NCCNCSC1=C(S)OC1  -6.6 ± 0.8  42.0 ± 2.2